Substituent effects on [R]C1=CC(=O)OC1=O with methanol (addition), computed (gas phase, electronic energies; relative to separate molecules; lowest routes found)

R = formyl: CO.O=CC1=CC(=O)OC1=O → COC1(C=O)CC(=O)OC1=O

barrier, reaction energy (kJ/mol)
formyl: 197 ± 2, -56 ± 2
trifluoromethoxy: 185 ± 4, -78 ± 4
hydroxy: 193 ± 2, -58 ± 2
H: 188 ± 2, -59 ± 2
bromo: 190 ± 3, -77 ± 3